Calculated reactions (gas phase, electronic energies; products apart; closed-shell steps only; ±0.6 kcal/mol)

CC1=N[CH2:1][CH:2]=C=C1 → C/C(=C/C#[CH:2])N=[CH2:1] (ring opening): broken C1–C2; barrier 23.8 kcal/mol   reaction energy -6.1 kcal/mol

C[C:1]1=[N:2][CH2:3]C=C=[CH:4]1 → C(C=[CH2:3])#[CH:4].C[C:1]#[N:2] (retro-[4+2] cycloaddition): broken C1–C4, N2–C3; barrier 31.2 kcal/mol   reaction energy -5.4 kcal/mol

CC1=[N:1]C[CH:2]=C=C1 → CC1=CC#[C:2]C[NH:1]1 ([1,5] hydrogen shift): broken C2–H3; formed N1–H3; barrier 59.2 kcal/mol   reaction energy 17.2 kcal/mol

C[C:1](CNO)([Br:2])[CH2:3][NH2:4] → C[C:1](CNO)([CH2:3][Br:2])[NH2:4] (rearrangement): broken C1–Br2, C3–N4; formed C1–N4, Br2–C3; barrier 46.0 kcal/mol   reaction energy 1.1 kcal/mol

NC[C:2](CNO)([CH3:1])[Br:3] → NC[C:2](CNO)=[CH2:1].[BrH:3] (loss of hydrogen bromide): broken C1–H4, C2–Br3; formed Br3–H4; barrier 47.9 kcal/mol   reaction energy 24.1 kcal/mol

CC(Br)(CN)[CH2:1][NH:2][OH:3] → CC(Br)(CN)[CH:1]=[NH:2].[OH2:3] (loss of water): broken C1–H4, N2–O3; formed O3–H4; barrier 61.8 kcal/mol   reaction energy -23.9 kcal/mol

C[C:1](Br)(CNO)[CH2:2][NH2:3] → C[CH:1](Br)CNO.[CH2:2]=[NH:3] (fragmentation): broken C1–C2, N3–H4; formed C1–H4; barrier 102.2 kcal/mol   reaction energy 26.3 kcal/mol